Loss of hydrogen, calculated barrier and reaction energy (electronic energies, gas phase; products apart; closed-shell steps only)

barrier, reaction energy in kJ/mol
C/C(S)=C(/O)OCBr>>CC(=S)C(=O)OCBr.[H][H]  227 ± 2  67 ± 2
C=CCO/C(O)=C(\F)S>>C=CCOC(=O)C(F)=S.[H][H]  228 ± 3  32 ± 3
COC/C(N)=C(/N)O>>CO/C=C(/N)C(N)=O.[H][H]  235 ± 2  41 ± 2
C/C(P)=C(\O)NS>>C=C(P)C(=O)NS.[H][H]  251 ± 2  85 ± 2
C=C/C=C(\O)F>>C=C=CC(=O)F.[H][H]  271 ± 2  112 ± 2
CC/C(Cl)=C\N>>C/C=C(/Cl)C=N.[H][H]  284 ± 2  134 ± 2
CCC(C)N(C)[SiH3]>>CC1CC[SiH2]N1C.[H][H]  295 ± 2  44 ± 2
CC(C)[SiH](Cl)CN>>CC(C)[Si]1(Cl)CN1.[H][H]  316 ± 2  142 ± 2
CC(CN)NC[SiH3]>>NCC1C[SiH2]CN1.[H][H]  316 ± 2  56 ± 2
C=C(CC)C(C)CS>>C=C(CC)/C(C)=C\S.[H][H]  355 ± 9  141 ± 2
CC(CN)NC[SiH3]>>C/C(CN)=N\C[SiH3].[H][H]  382 ± 2  113 ± 2
CC/C(=C\N)CN>>CC/C(C=N)=C\N.[H][H]  391 ± 2  93 ± 2